Calculated start, saddle point and product (gas phase, electronic energies; machine-learned potential, ±1.4 kcal/mol)

C=C(C)[C@]1(C)C[C@@H](C)N1 → C=C(C)C(=C)C.CC=N (retro-[2+2] cycloaddition)

Reactant (Å):
C 1.36 2.04 -0.22
C 0.77 1.06 -0.89
C 0.45 1.17 -2.36
C 0.34 -0.23 -0.22
C 0.95 -1.44 -0.89
C -1.20 -0.29 -0.01
C -0.91 -0.08 1.49
C -1.49 -1.08 2.46
N 0.56 -0.19 1.26
H 1.64 2.96 -0.72
H 1.58 1.93 0.83
H 0.60 2.19 -2.71
H -0.59 0.89 -2.56
H 1.08 0.51 -2.95
H 0.62 -2.35 -0.39
H 0.65 -1.51 -1.94
H 2.04 -1.39 -0.85
H -1.61 -1.28 -0.22
H -1.79 0.47 -0.51
H -1.15 0.93 1.82
H -2.57 -0.96 2.54
H -1.28 -2.10 2.13
H -1.06 -0.95 3.46
H 0.89 -1.09 1.57

Transition state (Å), 60.2 kcal/mol above it:
C 1.16 1.81 -0.10
C 0.44 0.97 -0.85
C -0.11 1.38 -2.19
C 0.21 -0.48 -0.45
C 1.33 -1.31 -1.09
C -1.13 -1.03 -0.81
C -0.70 0.04 1.69
C -1.16 -0.47 3.00
N 0.27 -0.64 1.01
H 1.35 2.82 -0.44
H 1.57 1.51 0.85
H 0.19 2.39 -2.44
H -1.20 1.33 -2.18
H 0.23 0.71 -2.98
H 1.26 -2.35 -0.76
H 1.23 -1.30 -2.17
H 2.31 -0.91 -0.83
H -1.71 -1.49 -0.03
H -1.32 -1.37 -1.82
H -0.88 1.06 1.38
H -2.02 0.09 3.36
H -1.45 -1.52 2.93
H -0.38 -0.40 3.77
H 0.35 -1.61 1.27

Product (Å), at 5.8 kcal/mol:
C 0.89 1.55 -0.86
C -0.14 0.73 -1.11
C -1.54 1.27 -1.24
C 0.07 -0.73 -1.26
C 1.47 -1.26 -1.23
C -0.97 -1.56 -1.43
C 0.76 0.15 2.32
C -0.72 0.13 2.50
N 1.54 -0.86 2.26
H 0.72 2.62 -0.75
H 1.90 1.20 -0.76
H -1.54 2.35 -1.10
H -2.20 0.83 -0.50
H -1.96 1.04 -2.22
H 1.47 -2.34 -1.37
H 2.07 -0.82 -2.02
H 1.95 -1.03 -0.28
H -1.99 -1.21 -1.46
H -0.81 -2.62 -1.54
H 1.22 1.13 2.22
H -1.20 0.63 1.66
H -1.10 -0.89 2.57
H -1.00 0.67 3.40
H 1.01 -1.72 2.36

Changing bonds at start, saddle and product (Å; atoms numbered as listed): C4-N9 1.49, 1.47, 3.83; C6-C7 1.54, 2.75, 4.47